Easiest computed reactions found for C1CS1, by partner (electronic energies, gas phase; relative to the pair in contact; products in contact; closed-shell steps only)

| partner | products | barrier (kcal/mol) | reaction energy (kcal/mol) |
|---|---|---|---|
| cyanomethanide | N#CCCC[S-] | 6.2 ± 0.4 | -44.2 ± 0.4 |
| methanethiolate | CSCC[S-] | 6.5 ± 0.3 | -17.7 ± 0.4 |
| nitrite | O=NOCC[S-] | 11.9 ± 0.5 | -1.2 ± 0.4 |
| azide ion | [N-]=[N+]=NCC[S-] | 11.9 ± 0.4 | -3.2 ± 0.4 |
| borohydride | B.CC[S-] | 13.3 ± 0.3 | -2.7 ± 0.3 |
| dihydrogen phosphate | C=C[S-].O=P(O)(O)O | 55.7 ± 2.1 | -6.6 ± 0.6 |